Computed reactions and their energies (gas phase, electronic energies; reactants and products apart)

{
  "reactant": "CN[C@]1(C)OC(=C=O)[C@H]1C",
  "reactions_kj_mol": [
    {
      "product": "CN[C@]1(C)C(=O)C(=O)[C@H]1C",
      "reaction_energy": -93,
      "error": 3,
      "type": "[1,3] shift of a group"
    },
    {
      "product": "CC=C=C=O.CNC(C)=O",
      "reaction_energy": -37,
      "error": 3,
      "type": "retro-[2+2] cycloaddition"
    }
  ]
}
{
  "reactant": "C[C@H]1CNC(F)(F)[C@@H]1CCCl",
  "reactions_kj_mol": [
    {
      "product": "C[C@H]1CN=C(F)[C@@H]1CCCl.F",
      "reaction_energy": 64,
      "error": 3,
      "type": "loss of hydrogen fluoride"
    },
    {
      "product": "CC1CNC(F)=C1CCCl.F",
      "reaction_energy": 107,
      "error": 3,
      "type": "loss of hydrogen fluoride"
    },
    {
      "product": "C=C[C@@H]1[C@@H](C)CNC1(F)F.Cl",
      "reaction_energy": 80,
      "error": 3,
      "type": "loss of hydrogen chloride"
    },
    {
      "product": "C=NC(F)(F)C(CC)CCCl",
      "reaction_energy": 82,
      "error": 3
    },
    {
      "product": "CC(CCCCl)CN=C(F)F",
      "reaction_energy": 82,
      "error": 3
    }
  ]
}
{
  "reactant": "CNC(=O)OC(=O)C#N",
  "reactions_kj_mol": [
    {
      "product": "CN=C=O.N#CC(=O)O",
      "reaction_energy": 52,
      "error": 3
    },
    {
      "product": "COC(=N)OC(=O)C#N",
      "reaction_energy": 88,
      "error": 3,
      "type": "[1,3] shift of a group"
    }
  ]
}
{
  "reactant": "C[C@H]1[C@@H]2CC[C@]12O",
  "reactions_kj_mol": [
    {
      "product": "CC1CCCC1=O",
      "reaction_energy": -189,
      "error": 1
    },
    {
      "product": "CC[C@@H]1C(=O)[C@H]1C",
      "reaction_energy": -18,
      "error": 1
    }
  ]
}
{
  "reactant": "C=C(OCC)C(N)O",
  "reactions_kj_mol": [
    {
      "product": "C=C(C=O)OCC.N",
      "reaction_energy": 45,
      "error": 2,
      "type": "loss of ammonia"
    },
    {
      "product": "C=C.CC(=O)C(N)O",
      "reaction_energy": 25,
      "error": 2,
      "type": "loss of ethylene"
    },
    {
      "product": "C=C(C=N)OCC.O",
      "reaction_energy": 54,
      "error": 2,
      "type": "loss of water"
    },
    {
      "product": "CCO[C@]1(C)O[C@@H]1N",
      "reaction_energy": 27,
      "error": 2
    },
    {
      "product": "C=C.C=C(O)C(N)O",
      "reaction_energy": 80,
      "error": 2,
      "type": "loss of ethylene"
    },
    {
      "product": "C=COCC.NC=O",
      "reaction_energy": 12,
      "error": 2
    },
    {
      "product": "C=C(O)C(N)OCC",
      "reaction_energy": 4,
      "error": 2
    }
  ]
}
{
  "reactant": "C=NCN=O.NCN1OP1",
  "reactions_kj_mol": [
    {
      "product": "C=[N+](CN=O)[PH]([O-])=NCN",
      "reaction_energy": -281,
      "error": 3
    },
    {
      "product": "NCN1OP1CNCN=O",
      "reaction_energy": -113,
      "error": 3,
      "type": "addition"
    }
  ]
}
{
  "reactant": "C=NC(O)CN=C=S",
  "reactions_kj_mol": [
    {
      "product": "C=NC(=S)C/N=C/O",
      "reaction_energy": 35,
      "error": 2,
      "type": "[3,3] sigmatropic shift"
    },
    {
      "product": "C=NC(=S)C/N=C\\O",
      "reaction_energy": 42,
      "error": 2,
      "type": "[3,3] sigmatropic shift"
    },
    {
      "product": "C=N.O=CCN=C=S",
      "reaction_energy": 78,
      "error": 2
    },
    {
      "product": "C=NC1CN=C(S)O1",
      "reaction_energy": 4,
      "error": 2
    },
    {
      "product": "OC(=S)N1CC=NC1",
      "reaction_energy": -81,
      "error": 2
    },
    {
      "product": "C=NC1(O)CN1C=S",
      "reaction_energy": 121,
      "error": 2
    },
    {
      "product": "OC1C=NC(=S)CN1",
      "reaction_energy": 14,
      "error": 2
    },
    {
      "product": "C=NC=O.C=NC=S",
      "reaction_energy": 146,
      "error": 2
    },
    {
      "product": "C=NC1CNC(=S)O1",
      "reaction_energy": -37,
      "error": 2
    }
  ]
}
{
  "reactant": "C=C1C[C@H](C)[C@@](O)(F)O1",
  "reactions_kj_mol": [
    {
      "product": "C=C1CC(C)C(=O)O1.F",
      "reaction_energy": 9,
      "error": 3,
      "type": "loss of hydrogen fluoride"
    },
    {
      "product": "CC(=O)CC(C)C(=O)F",
      "reaction_energy": -50,
      "error": 3
    },
    {
      "product": "C=C(O)CC(C)C(=O)F",
      "reaction_energy": 2,
      "error": 3
    },
    {
      "product": "C=C1CC(C)=C(O)O1.F",
      "reaction_energy": 106,
      "error": 3,
      "type": "loss of hydrogen fluoride"
    },
    {
      "product": "C=C(F)CC(C)C(=O)O",
      "reaction_energy": -10,
      "error": 3
    }
  ]
}
{
  "reactant": "C=C(C)NC(O)CCOC",
  "reactions_kj_mol": [
    {
      "product": "CC(C)=N.COCCC=O",
      "reaction_energy": 40,
      "error": 3
    },
    {
      "product": "C=C(C)N.COCCC=O",
      "reaction_energy": 56,
      "error": 3
    },
    {
      "product": "C=C(C)/N=C/CCOC.O",
      "reaction_energy": 61,
      "error": 3,
      "type": "loss of water"
    },
    {
      "product": "CC(C)=N.COC/C=C\\O",
      "reaction_energy": 63,
      "error": 3
    },
    {
      "product": "C=C(C)N.COC/C=C/O",
      "reaction_energy": 91,
      "error": 3
    },
    {
      "product": "COCC[C@H]1N[C@H](C)CO1",
      "reaction_energy": -12,
      "error": 3
    }
  ]
}
{
  "reactant": "CCN(S)C#N",
  "reactions_kj_mol": [
    {
      "product": "C=C.N=C=NS",
      "reaction_energy": 115,
      "error": 2,
      "type": "loss of ethylene"
    },
    {
      "product": "CCN([S-])C#[NH+]",
      "reaction_energy": 98,
      "error": 2,
      "type": "[1,4] hydrogen shift"
    },
    {
      "product": "C=C.N#CNS",
      "reaction_energy": 101,
      "error": 2,
      "type": "loss of ethylene"
    }
  ]
}
{
  "reactant": "C=C1CN(NC)C(=C)S1",
  "reactions_kj_mol": [
    {
      "product": "C=C1[S+]=C(C)CN1[N-]C",
      "reaction_energy": 175,
      "error": 3,
      "type": "[1,5] hydrogen shift"
    }
  ]
}
{
  "reactant": "O=C1O[C@H]2CC[C@@H]1CO2",
  "reactions_kj_mol": [
    {
      "product": "O=C(O)C1CC=COC1",
      "reaction_energy": 23,
      "error": 2
    },
    {
      "product": "O=C1OC=CCC1CO",
      "reaction_energy": 47,
      "error": 2
    },
    {
      "product": "OC1=C2CCC(OC2)O1",
      "reaction_energy": 274,
      "error": 2,
      "type": "[1,3] hydrogen shift"
    },
    {
      "product": "O=CC1CCCOC1=O",
      "reaction_energy": 31,
      "error": 2
    },
    {
      "product": "O[C@@]12O[C@H]3C[C@@H]1[C@@H]2CO3",
      "reaction_energy": 145,
      "error": 2
    },
    {
      "product": "C1C[C@H]2OC[C@@H]1O2.[C-]#[O+]",
      "reaction_energy": 108,
      "error": 2,
      "type": "loss of carbon monoxide"
    }
  ]
}